Computed reactant, transition state and product (gas phase, electronic energies; ±0.9 kcal/mol)

CC[C@@]1(S)C=C[C@H](OC)C1=O → CC[C@@]12C=C[C@H](OC)[C@]1(O)S2

Start (Å)
C -2.99 -0.33 1.25
C -2.01 -0.19 0.11
C -0.69 0.50 0.50
S -0.93 2.24 0.99
C 0.08 -0.22 1.57
C 1.21 -0.77 1.13
C 1.45 -0.53 -0.32
O 2.71 0.05 -0.54
C 3.12 -0.01 -1.90
C 0.28 0.42 -0.69
O 0.14 0.99 -1.73
H -2.59 -0.97 2.04
H -3.92 -0.79 0.90
H -3.24 0.64 1.68
H -2.44 0.39 -0.71
H -1.76 -1.17 -0.29
H -1.26 2.66 -0.24
H -0.28 -0.28 2.59
H 1.91 -1.33 1.73
H 1.35 -1.45 -0.91
H 2.47 0.59 -2.53
H 4.13 0.39 -1.93
H 3.12 -1.04 -2.26

Saddle point (Å), 36.3 kcal/mol above the start
C -3.05 -0.28 1.33
C -2.04 -0.27 0.19
C -0.72 0.42 0.60
S -0.90 2.20 0.93
C 0.08 -0.35 1.62
C 1.24 -0.81 1.13
C 1.43 -0.44 -0.32
O 2.68 0.13 -0.56
C 3.04 0.13 -1.94
C 0.26 0.48 -0.50
O 0.14 1.28 -1.49
H -2.69 -0.87 2.17
H -3.99 -0.71 0.99
H -3.23 0.74 1.67
H -2.45 0.27 -0.66
H -1.82 -1.29 -0.13
H -0.54 1.96 -1.09
H -0.27 -0.50 2.63
H 1.99 -1.37 1.67
H 1.27 -1.32 -0.97
H 2.36 0.74 -2.53
H 4.04 0.54 -1.99
H 3.05 -0.89 -2.33

Product (Å), 6.3 kcal/mol from the start
C -3.07 -0.03 1.39
C -2.18 -0.38 0.21
C -0.73 -0.09 0.47
S -0.19 1.69 0.41
C 0.04 -0.89 1.46
C 1.29 -1.10 1.04
C 1.56 -0.46 -0.30
O 2.70 0.36 -0.20
C 3.02 0.99 -1.43
C 0.24 0.25 -0.61
O -0.08 0.25 -1.95
H -2.79 -0.59 2.28
H -4.12 -0.24 1.17
H -2.98 1.03 1.62
H -2.51 0.17 -0.68
H -2.27 -1.45 -0.03
H -0.82 0.85 -2.08
H -0.37 -1.23 2.39
H 2.07 -1.61 1.58
H 1.71 -1.20 -1.09
H 2.24 1.67 -1.75
H 3.94 1.54 -1.26
H 3.18 0.24 -2.21

Bond lengths, start to saddle to product (Å; atoms in order): S4–H17 1.34, 2.07, 2.71; S4–C10 2.76, 2.52, 1.81; O11–H17 2.64, 1.04, 0.96


N#CC1=NOO1 → N#CC(=O)N=O (ring opening)

Start (Å)
N -0.53 1.19 2.15
C -0.34 0.61 1.17
C -0.08 -0.10 -0.03
N -0.81 -0.48 -1.02
O 0.35 -1.05 -1.59
O 1.13 -0.58 -0.42

Saddle point (Å), 16.2 kcal/mol above the start
N -0.56 0.89 2.26
C -0.28 0.50 1.21
C 0.08 0.01 -0.08
N -0.67 -0.16 -1.13
O 0.22 -0.86 -1.82
O 1.33 -0.33 -0.40

Product (Å), -44.3 kcal/mol from the start
N -0.79 0.90 2.14
C -0.24 0.51 1.20
C 0.39 -0.01 -0.01
N -0.64 -0.21 -1.15
O -0.16 -0.90 -2.00
O 1.56 -0.22 -0.14

Changing bonds at start, saddle and product (Å; atoms numbered as listed): O5–O6 1.48, 1.88, 2.62


CS(=O)COCOCc1ccco1 → [CH2-][S+](O)COCOCc1ccco1 ([1,3] hydrogen shift)

Start (Å)
C 0.45 -1.02 1.52
O 1.40 -0.53 0.63
C 1.06 0.69 -0.03
O 1.34 0.57 -1.39
C 0.52 -0.37 -2.07
S 0.46 -0.15 3.13
C 2.20 -0.45 3.48
O 0.34 1.29 2.81
C -0.92 -0.01 -2.10
C -1.65 0.82 -2.88
C -2.99 0.78 -2.38
C -2.97 -0.07 -1.32
O -1.72 -0.56 -1.13
H -0.57 -0.89 1.14
H 0.65 -2.07 1.71
H 1.68 1.49 0.34
H 0.01 0.91 0.15
H 0.64 -1.36 -1.63
H 0.91 -0.39 -3.09
H 2.42 0.10 4.39
H 2.36 -1.51 3.63
H 2.79 -0.07 2.65
H -1.28 1.40 -3.71
H -3.85 1.31 -2.75
H -3.72 -0.42 -0.64

Saddle point (Å), 51.3 kcal/mol above the start
C 0.19 -0.78 1.64
O 1.19 -0.63 0.70
C 1.11 0.55 -0.09
O 1.48 0.25 -1.39
C 0.63 -0.70 -2.04
S 0.48 0.11 3.21
C 2.20 0.03 3.39
O 0.58 1.63 2.75
C -0.81 -0.32 -2.06
C -1.54 0.53 -2.83
C -2.88 0.49 -2.32
C -2.86 -0.38 -1.29
O -1.61 -0.88 -1.10
H -0.78 -0.43 1.28
H 0.12 -1.84 1.92
H 1.83 1.29 0.26
H 0.09 0.95 -0.03
H 0.73 -1.68 -1.56
H 1.01 -0.76 -3.06
H 2.49 -0.13 4.42
H 2.67 -0.67 2.69
H 1.74 1.42 2.90
H -1.16 1.11 -3.65
H -3.73 1.03 -2.69
H -3.61 -0.74 -0.61

Product (Å), 29.0 kcal/mol from the start
C 0.19 -0.87 1.73
O 1.14 -0.84 0.72
C 1.16 0.36 -0.05
O 1.53 0.05 -1.35
C 0.60 -0.81 -2.03
S 0.73 -0.05 3.27
C 2.28 -0.47 3.38
O 0.34 1.51 2.51
C -0.78 -0.27 -2.08
C -1.41 0.61 -2.90
C -2.75 0.74 -2.40
C -2.83 -0.07 -1.32
O -1.64 -0.69 -1.10
H -0.75 -0.40 1.44
H 0.04 -1.91 2.00
H 1.93 1.04 0.33
H 0.18 0.84 -0.00
H 0.59 -1.79 -1.55
H 1.00 -0.90 -3.03
H 2.74 -0.29 4.34
H 2.88 -0.61 2.50
H 0.50 2.16 3.20
H -0.98 1.10 -3.75
H -3.54 1.35 -2.80
H -3.62 -0.30 -0.63

Changing bonds at start, saddle and product (Å; atoms numbered as listed): C7–H22 1.09, 1.55, 3.18; O8–H22 2.81, 1.19, 0.96